Addition: 6 computed examples (gas phase, no zero-point energy; relative to the pair in contact; closed-shell steps only; from a machine-learned potential, ±3 kJ/mol)

barrier, reaction energy in kJ/mol
CC(=O)[O-].CC(Br)c1ccc(Cl)cc1 → C=C([O-])O[C@]1([C@H](C)Br)C=CC(Cl)=CC1: 303, 227
C[S-].O=CCCBr → OC(C[S-])CCBr: 294, -74
C=Cc1cccc[nH+]1.N → [NH3+]CCc1ccccn1: 272, -19
BrCCc1cccs1.C=C[O-] → C=C([O-])C1(CCBr)C=CCS1: 226, 0
BrCCc1ccncc1.[BH4-] → [BH3-]C1C=NCC=C1CCBr: 195, 9
CC(Br)C(N)=O.O=[N+]=O → C/C(Br)=C(\[NH3+])O[N+](=O)[O-]: 323, 78